Calculated reaction energies (gas phase, electronic energies; relative to separate molecules; from a machine-learned potential, ±0.6 kcal/mol)

**BCF.FCC1(S)CC1**
→ FCBCCC(S)CF: ΔE -38 kcal/mol
→ CC(S)(CF)CBCF: ΔE -41 kcal/mol
→ FCCCC1(CF)[BH2-][SH+]1: ΔE -42 kcal/mol